Loss of ethane, calculated reaction energy and barrier (gas phase, no zero-point energy; products apart; closed-shell steps only)

reaction energy, barrier in kcal/mol
CC[C@@H](F)[C@](N)(F)CC | CC.CCC(F)C(=N)F | 19.1 ± 0.6 | 102.7 ± 0.6
CCC(N)C(Br)=C(Cl)Cl | CC.N=CC(Br)=C(Cl)Cl | 19.1 ± 0.6 | 107.2 ± 0.6
CC/C(N)=N/C(=S)NC | CC.CNC(=S)N=C=N | 30.6 ± 0.6 | 99.1 ± 0.6
CCN/C(CC)=N\CF | CC.CCN=C=NCF | 18.8 ± 0.6 | 94.1 ± 0.6
CCC(O)(NC)SC | CC.CNC(=O)SC | -8.3 ± 0.6 | 75.4 ± 0.6
C=CCO[C@@H](C)[C@@H](O)CC | C=CCOC(C)C=O.CC | 16.4 ± 0.4 | 89.5 ± 0.4
CCN/C(CC)=N\CF | CC.CCC(=N)/N=C\F | 9.9 ± 0.6 | 77.7 ± 0.6
CC[C@@]1(C)N=CC[C@@]1(C)C#N | CC.CC1=NC=CC1(C)C#N | 20.7 ± 0.8 | 73.1 ± 0.8
CCS/C=C1\C=CSN1 | CC.S=Cc1ccsn1 | -7.7 ± 0.6 | 72.2 ± 0.6
CCC(O)/C(C)=C\O | C/C(C=O)=C/O.CC | 5.8 ± 0.3 | 82.5 ± 0.3
CCC(=O)N/C=C/OC | CC.CO/C=C/N=C=O | 17.6 ± 0.6 | 85.9 ± 0.7
CCC(O)(CC)C[SiH3] | CC.CCC(=O)C[SiH3] | 6.7 ± 0.6 | 85.2 ± 0.6